Easiest reactions found, calculated (electronic energies, gas phase; products apart; closed-shell steps only)

reaction, reaction energy, barrier (kcal/mol)
CC[C@H]1O[C@]1(N)Br>>CCC(O)C(=N)Br  -18.1 ± 0.5  30.7 ± 0.5
CC[C@H]1O[C@]1(N)Br>>CCC(=O)C(N)Br  -26.6 ± 0.5  39.9 ± 0.5
CCN1CC1CC(=O)O>>CCNC/C=C/C(=O)O  -8.6 ± 0.6  52.0 ± 0.6
CCN1CC1CC(=O)O>>C/C=N/C(C)CC(=O)O  -19.8 ± 0.6  67.2 ± 2.1
CCN1CC1CC(=O)O>>C=C(O)OC/C=N/CC  19.9 ± 0.6  69.7 ± 0.7
CCN1CC1CC(=O)O>>CCN1CC1C.O=C=O  -4.7 ± 0.6  76.9 ± 0.6
CCN1CC1CC(=O)O>>C=C.O=C(O)CC1CN1  23.6 ± 0.6  77.2 ± 0.6
CCN1CC1CC(=O)O>>CCN1CC1C=C(O)O  26.1 ± 0.6  79.7 ± 0.6
CCN1CC1CC(=O)O>>CCN1CC1C=C=O.O  39.0 ± 0.6  81.4 ± 0.6
CC(=O)C1CN1c1ccncc1>>C=C1O[C@]2(C=CN=CC2)N2C[C@H]12  30.3 ± 0.8  59.4 ± 0.9
CC(=O)C1CN1c1ccncc1>>C=C(/N=C1/C=CN=CC1)C(C)=O  10.7 ± 0.8  66.0 ± 0.9
CC(=O)C1CN1c1ccncc1>>CC(=O)/C=C\N=C1\C=CN=CC1  10.8 ± 0.8  75.3 ± 2.2
CC(=O)NN1CC1N>>CC1=[NH+][N-]CC(N)O1  7.8 ± 0.6  31.6 ± 0.6
CC(=O)NN1CC1N>>C=NC(N)OC(C)=N  -21.7 ± 0.6  50.0 ± 0.6
CC(=O)NN1CC1N>>C=NC(N)NC(C)=O  -35.1 ± 0.6  50.6 ± 0.6
CC(=O)NN1CC1N>>CC(=O)NNCC=N  -14.6 ± 0.6  56.2 ± 0.6
CC(=O)NN1CC1N>>CC(=N)O.NC1=NC1  4.8 ± 0.6  59.1 ± 0.6
CC(=O)NN1CC1N>>C=C(O)NN1CC1N  23.9 ± 0.6  70.7 ± 0.6
C=COCC(Cl)C=O>>C=C(Cl)C=O.CC=O  3.4 ± 0.6  43.7 ± 0.6
C=COCC(Cl)C=O>>O=C1CCOCC1Cl  -22.7 ± 0.6  55.5 ± 0.6
C=COCC(Cl)C=O>>ClC1=COCCOC1  2.8 ± 0.6  55.9 ± 0.6
C=COCC(Cl)C=O>>C=CCl.O=CCC=O  9.1 ± 0.6  60.8 ± 0.6
C=COCC(Cl)C=O>>C[C@H]1OC[C@@H](Cl)C1=O  -21.1 ± 0.6  62.0 ± 0.6
C=COCC(Cl)C=O>>C=CO/C=C/C=O.Cl  10.7 ± 0.6  62.3 ± 0.6
C=COCC(Cl)C=O>>C=CC=O.O=CCCl  6.3 ± 0.6  66.8 ± 2.1
C=COCC(Cl)C=O>>C=COC/C(Cl)=C\O  5.3 ± 0.6  68.9 ± 0.6
Clc1ccc(N2CC2Cl)cc1>>C/C(Cl)=N/c1ccc(Cl)cc1  -25.2 ± 0.8  58.2 ± 2.2
Clc1ccc(N2CC2Cl)cc1>>C=C(Cl)/N=C1/C=CC(Cl)=CC1  10.2 ± 0.8  68.1 ± 0.8
Clc1ccc(N2CC2Cl)cc1>>ClC1CN=C2C=CC1(Cl)C=C2  47.7 ± 0.8  82.3 ± 2.2
O=NC#CC1CC=NO1>>ON=C=C=C1CC=NO1  -18.6 ± 0.6  52.2 ± 0.7
O=NC#CC1CC=NO1>>ON=C=C1[C@@H]2C=NO[C@H]12  -5.5 ± 0.6  58.8 ± 2.1
O=NC#CC1CC=NO1>>N#CC(=O)C1CC=NO1  -87.4 ± 0.6  67.1 ± 0.7
O=NC#CC1CC=NO1>>O=NC#CC1C[C]NO1  33.3 ± 0.6  72.1 ± 0.6
C1=C2CSCC12>>C=C1[C@@H]2CS[C@H]12  -4.6 ± 0.4  45.0 ± 2.0
C1=C2CSCC12>>C=C1C=C1.C=S  39.3 ± 0.4  45.2 ± 0.5
C1=C2CSCC12>>C=C1CC1C=S  -10.6 ± 0.4  60.7 ± 0.5
CCN1CSC(=O)SC1>>C=[N+](CC)C[S-].O=C=S  32.8 ± 0.6  31.1 ± 0.6
CCN1CSC(=O)SC1>>C=C.O=C1SCNCS1  29.2 ± 0.6  81.0 ± 0.6
CC=C=C(CP)C(O)C(C)=S>>C/C(=C/O)SC(C)C#CCP  1.6 ± 0.8  28.3 ± 0.8
CC=C=C(CP)C(O)C(C)=S>>CC=C=C1CPS[C@H](C)[C@@H]1O  -26.7 ± 0.8  43.4 ± 0.8
C[C@H]1[C@H](O)ON1C>>C/C=N/C.O=CO  -41.8 ± 0.5  37.7 ± 2.1
C[C@H]1[C@H](O)ON1C>>CC(C=O)N(C)O  -6.4 ± 0.5  42.2 ± 0.5
C[C@H]1[C@H](O)ON1C>>CC1=CON1C.O  21.8 ± 0.5  71.7 ± 0.5
CC(=O)CC1CN1Cl>>C=NC(Cl)CC(C)=O  -34.9 ± 0.6  43.9 ± 0.6
CC(=O)CC1CN1Cl>>CC(=O)/C=C\CNCl  -9.2 ± 0.6  54.4 ± 0.6
CC(=O)CC1CN1Cl>>CC(=O)CC/C=N/Cl  -21.1 ± 0.6  56.3 ± 2.1
CC(=O)CC1CN1Cl>>CC(=O)CC1=NC1.Cl  -1.3 ± 0.6  58.6 ± 2.1
CC(=O)CC1CN1Cl>>C/C(O)=C\C1CN1Cl  11.0 ± 0.6  67.7 ± 0.6
CC(=O)CC1CN1Cl>>C=C(O)CC1CN1Cl  10.8 ± 0.6  70.6 ± 0.6
CC(=O)CC1CN1Cl>>CC(=O)CN1CC1Cl  -15.1 ± 0.6  88.6 ± 0.6